Easiest reactions found, calculated (gas phase, no zero-point energy; relative to separate molecules; from a machine-learned potential, ±0.9 kcal/mol)

reactant: O=C(O)CCC(=O)F.c1ccoc1
product: O=C(O)CC[C@]1(F)O[C@@H]2C=C[C@H]1O2
barrier: 34.7 kcal/mol
reaction energy: 13.6 kcal/mol

reactant: O=C(O)CCC(=O)F.c1ccoc1
product: O=C(F)CCC(=O)OC1C=COC1
barrier: 35.6 kcal/mol
reaction energy: 2.2 kcal/mol

reactant: O=C(O)CCC(=O)F.c1ccoc1
product: O=C(O)C[C@H](C(=O)F)[C@@H]1C=CCO1
barrier: 58.2 kcal/mol
reaction energy: -3.6 kcal/mol